Calculated relative energies of isomers, kJ/mol (electronic energies, gas phase; best shapes found; from a machine-learned potential, ±3 kJ/mol)

N#CC(=O)C1OCCS1 < N#C/C(O)=C1\OCCS1 < C=COC(S)C(=O)C#N
0, 7, 81